Isomers by computed energy, kcal/mol (gas phase, no zero-point energy; best shapes found)

| isomer | energy |
|---|---|
| CC(Cl)CCNC=O | 0.0 |
| NCCC(Cl)CC=O | 17.6 ± 0.6 |
| NCCCC(Cl)C=O | 19.3 ± 0.6 |
| NCCC(C=O)CCl | 20.3 ± 0.6 |
| NCCC(Cl)/C=C/O | 24.5 ± 0.6 |
| NCCC(Cl)/C=C\O | 25.0 ± 0.6 |
| N[C]CC(Cl)CCO | 53.2 ± 0.6 |

| isomer | energy |
|---|---|
| CC(BN)C/C=N/CS | 0.0 |
| CC(BN)/C=C/NCS | 2.7 ± 0.6 |
| CC(BN)CCN1CS1 | 16.9 ± 0.6 |

| isomer | energy |
|---|---|
| O=C=C/C=C/N=O | 0.0 |
| O=C=C=C/C=N\O | 3.6 ± 0.5 |
| O=C=CC1C=NO1 | 4.0 ± 0.5 |

| isomer | energy |
|---|---|
| N=[NH+]/C([S-])=C(\F)Cl | 0.0 |
| F/C(Cl)=C1\NNS1 | 8.2 ± 0.5 |
| N=[S+]/C([NH-])=C(/F)Cl | 9.1 ± 2.1 |
| FC(Cl)=C=[NH+]N[S-] | 36.8 ± 2.1 |